[R]CCl with cyclopentadiene (addition): computed barriers against R (electronic energies, gas phase; relative to separate molecules; lowest routes found; from a machine-learned potential)

R = cyclopropyl: C1=CCC=C1.ClCC1CC1 → Cl[C@H](C1CC1)[C@H]1C=CCC1

barrier, kcal/mol
C1=CCC=C1.CCCCl → CC[C@H](Cl)[C@@H]1C=CCC1: 52.8 ± 0.7
C1=CCC=C1.OCCCl → OC[C@H](Cl)[C@@H]1C=CCC1: 52.0 ± 0.6
C1=CCC=C1.N#CCCl → N#C[C@H](Cl)[C@@H]1C=CCC1: 47.5 ± 2.1
C1=CCC=C1.FC(F)(F)OCCl → FC(F)(F)O[C@H](Cl)[C@@H]1C=CCC1: 51.8 ± 0.8
C1=CCC=C1.ClCC1CC1 → Cl[C@H](C1CC1)[C@H]1C=CCC1: 51.6 ± 0.7
C1=CCC=C1.OB(O)CCl → OB(O)[C@H](Cl)[C@@H]1C=CCC1: 45.3 ± 2.1